Calculated reaction energies (electronic energies, gas phase; ±0.5 kcal/mol)

Reactions of C[C@@H]1C2=C[C@H]21

| product | reaction energy (kcal/mol) |
|---|---|
| CC=C1C=C1 | -17 |
| CC1=CC=C1 | -13 |